Calculated reaction energies (gas phase, electronic energies; reactants and products apart; closed-shell steps only)

{
 "reactant": "CC(=N)C(N)=O.O=CO",
 "reactions_kcal_mol": [
  {
   "product": "CC(=N)C(=N)O.O=CO",
   "reaction_energy": 10.4,
   "error": 0.6
  },
  {
   "product": "CC(N)(OC=O)C(N)=O",
   "reaction_energy": -9.8,
   "error": 0.6,
   "type": "addition"
  },
  {
   "product": "CC(=N)C(N)(O)OC=O",
   "reaction_energy": 6.9,
   "error": 0.6,
   "type": "addition"
  },
  {
   "product": "CC(NOC=O)C(N)=O",
   "reaction_energy": 26.7,
   "error": 0.6,
   "type": "addition"
  }
 ]
}

{
 "reactant": "N#CCCC(=N)c1ccc(F)cc1",
 "reactions_kcal_mol": [
  {
   "product": "N=C=CCC(=N)c1ccc(F)cc1",
   "reaction_energy": 26.2,
   "error": 0.9
  },
  {
   "product": "CCC#N.N#Cc1ccc(F)cc1",
   "reaction_energy": 7.1,
   "error": 0.9
  }
 ]
}

{
 "reactant": "C#CC(=O)C(=O)N(C)CO",
 "reactions_kcal_mol": [
  {
   "product": "C#CC(=O)/C(O)=N\\C.C=O",
   "reaction_energy": 33.8,
   "error": 0.7,
   "type": "loss of formaldehyde"
  },
  {
   "product": "C#CC1(O)OCN(C)C1=O",
   "reaction_energy": -2.5,
   "error": 0.7
  },
  {
   "product": "C#CC(=O)C(=O)NC.C=O",
   "reaction_energy": 15.8,
   "error": 0.7,
   "type": "loss of formaldehyde"
  },
  {
   "product": "C#C.CN1COC(=O)C1=O",
   "reaction_energy": -0.2,
   "error": 0.7,
   "type": "loss of acetylene"
  },
  {
   "product": "CN1COCC(=C=O)C1=O",
   "reaction_energy": -27.1,
   "error": 0.7
  },
  {
   "product": "CN1COC=CC(=O)C1=O",
   "reaction_energy": -29.5,
   "error": 0.7
  }
 ]
}

{
 "reactant": "CC1NCCC1=N",
 "reactions_kcal_mol": [
  {
   "product": "C[C@@]12NCC[C@@H]1N2",
   "reaction_energy": 13.0,
   "error": 0.5
  },
  {
   "product": "CC1NCC=C1N",
   "reaction_energy": 3.0,
   "error": 0.5,
   "type": "[1,3] hydrogen shift"
  },
  {
   "product": "C=NC(C)C(=C)N",
   "reaction_energy": 13.9,
   "error": 0.5
  },
  {
   "product": "C/C=N/CCC=N",
   "reaction_energy": 12.9,
   "error": 0.5
  },
  {
   "product": "CCNCCC#N",
   "reaction_energy": -0.4,
   "error": 0.5
  }
 ]
}

{
 "reactant": "CC(=N)CCO",
 "reactions_kcal_mol": [
  {
   "product": "C=C(C)N.C=O",
   "reaction_energy": 25.5,
   "error": 0.4,
   "type": "loss of formaldehyde"
  },
  {
   "product": "C/C(N)=C/CO",
   "reaction_energy": 4.5,
   "error": 0.4
  },
  {
   "product": "C=C(N)CCO",
   "reaction_energy": 5.4,
   "error": 0.4,
   "type": "[1,3] hydrogen shift"
  },
  {
   "product": "C=CC(C)=N.O",
   "reaction_energy": 13.6,
   "error": 0.4,
   "type": "loss of water"
  },
  {
   "product": "C/C(N)=C\\CO",
   "reaction_energy": 7.1,
   "error": 0.4,
   "type": "[1,3] hydrogen shift"
  },
  {
   "product": "C=O.CC(C)=N",
   "reaction_energy": 21.6,
   "error": 0.4,
   "type": "loss of formaldehyde"
  },
  {
   "product": "CC(=N)CC=O.[H][H]",
   "reaction_energy": 28.6,
   "error": 0.4,
   "type": "loss of hydrogen"
  },
  {
   "product": "C.N#CCCO",
   "reaction_energy": 6.9,
   "error": 0.4,
   "type": "loss of methane"
  },
  {
   "product": "C.N=C1CCO1",
   "reaction_energy": 21.0,
   "error": 0.4,
   "type": "loss of methane"
  },
  {
   "product": "CC(=N)C(C)O",
   "reaction_energy": -1.9,
   "error": 0.4
  },
  {
   "product": "CC#N.CCO",
   "reaction_energy": 8.6,
   "error": 0.4,
   "type": "loss of ethanol"
  }
 ]
}

{
 "reactant": "CC=N.c1c[nH]cn1",
 "reactions_kcal_mol": [
  {
   "product": "C[C@@H](N)[C@H]1C=NC=N1",
   "reaction_energy": -3.8,
   "error": 0.6,
   "type": "addition"
  },
  {
   "product": "C[C@@H]1N[C@H]2C=N[C@@H]1N2",
   "reaction_energy": 6.1,
   "error": 0.6,
   "type": "[4+2] cycloaddition"
  },
  {
   "product": "C[C@@H](N)[C@@H]1C=NC=N1",
   "reaction_energy": -3.8,
   "error": 0.6,
   "type": "addition"
  },
  {
   "product": "C=CNC1NC=CN1",
   "reaction_energy": 14.3,
   "error": 0.6,
   "type": "addition"
  },
  {
   "product": "C=CNC1CNC=N1",
   "reaction_energy": 3.3,
   "error": 0.6,
   "type": "addition"
  },
  {
   "product": "C=CNC1CN=CN1",
   "reaction_energy": 4.5,
   "error": 0.6,
   "type": "addition"
  },
  {
   "product": "C1=NCN=C1.C=CN",
   "reaction_energy": 19.6,
   "error": 0.6
  }
 ]
}